Computed activation energies (electronic energies, gas phase; relative to separate molecules; closed-shell steps only; from a machine-learned potential)

reaction, barrier (kJ/mol)
C=NSN(C)C.CNC1CN1 >> CN(C)SNCCNC1CN1  359 ± 3
Clc1ccc(C2CCN=N2)cc1 >> C=C.N#[N+][CH-]c1ccc(Cl)cc1  204 ± 4
Clc1ccc(C2CCN=N2)cc1 >> Clc1ccc(C2CC=[NH+][N-]2)cc1  280 ± 4
C=C(S)C#CS.N#C[C@@]12N[C@@H]1S2 >> C=C(S)C(=C=S)C(=N)[C@@]12N[C@@H]1S2  75 ± 4
C=C(S)C#CS.N#C[C@@]12N[C@@H]1S2 >> SC1=C=C(S)C([C@@]23N[C@@H]2S3)=NC1  125 ± 4
C=C(S)C#CS.N#C[C@@]12N[C@@H]1S2 >> N#C[C@@]12N[C@@H]1CC(S)=C=C(S)S2  135 ± 9
C=C(S)C#CS.N#C[C@@]12N[C@@H]1S2 >> CC(S)=C=C(S)[C@]12N[C@@]1(C#N)S2  205 ± 4
CNP(C)O/C(N)=C\N >> C/N=P/C.N/C=C(/N)O  244 ± 3